Calculated reaction energies (gas phase, electronic energies; reactants and products apart; closed-shell steps only; machine-learned potential, ±0.7 kcal/mol)

reaction, reaction energy (kcal/mol)
C[C@H]1C(=O)[C@H](C)ON1C>>CNC(C)C(=O)C(C)=O,-28.5
C[C@H]1C(=O)[C@H](C)ON1C>>C=N[C@@H](C)C(=O)[C@H](C)O,-22.0
C[C@H]1C(=O)[C@H](C)ON1C>>C/N=C(/C)C(=O)C(C)O,-22.7
CCC(C)(C)/N=C(/C)NC>>C.CC/C(C)=N\C(C)=N\C,13.3
C=CCCSS.O=C(Br)OSS>>OC(Br)(C/C=C/CSS)OSS,-8.0
N=C=C(O)Br.O/C(F)=N/CS>>N=C=C(O)Br.O=C(F)NCS,-20.9
N=C=C(O)Br.O/C(F)=N/CS>>C=N[C@](O)(F)[C@](O)(Br)C(=N)S,-36.3